Isomers by computed energy, kcal/mol (electronic energies, gas phase; best shapes found; from a machine-learned potential)

isomer,energy
N=C1OCc2cccnc21,0
N#Cc1ncccc1CO,6 ± 1
C=C1C=CC(O)N=C1C#N,30 ± 1
N=C=c1nccc/c1=C/O,48 ± 1
N=C=c1nccc/c1=C\O,51 ± 1

---

isomer,energy
C=C/C(F)=P/C(=S)C(N)=O,0
C=C=C(F)PC(=S)C(N)=O,16 ± 1
C=C=C(F)/P=C(/S)C(N)=O,21 ± 1
C=C=C(F)PC(=S)C(=N)O,31 ± 1

---

isomer,energy
O=CCc1ncccc1O,0
Oc1cccnc1C1CO1,21 ± 1
O=C1C=CC=N/C1=C/CO,26 ± 1
CO/C=C1\N=CC=CC1=O,31 ± 1
OC1=CC2C=NC1=CCO2,84 ± 1

---

isomer,energy
C/N=C(\N)C1(C)CNCO1,0
CN[C@H](N)[C@@]1(C)C=NCO1,9 ± 1
C/N=C/NCO/C(C)=C\N,17 ± 1
CN1[C@H](N)[C@]2(C)OCN[C@H]12,18 ± 1

---

isomer,energy
CC(=O)Nc1cccnc1N[N+](=O)[O-],0
CC(=O)Nc1cccnc1/N=[N+](\[O-])O,12 ± 1
CC(=O)Nc1cccnc1O[N+](=N)[O-],14 ± 1
CC(=O)NC1(ON=O)C=CC=NC1=N,16 ± 1
CC(=O)Nc1cccn([N+](=O)[O-])c1=N,28 ± 1

---

isomer,energy
CCC(=O)[C@]1(C)C[C@H](F)O1,0
CCC(=O)C(C)(O)/C=C/F,1 ± 1
CC[C@]1(F)O[C@@]1(C)CC=O,7 ± 1

---

isomer,energy
Oc1cccn2nncc12,0
[N-]=[N+]=Cc1ncccc1O,10 ± 1
OC12C=CC=NC1=CN=N2,38 ± 1
N=N/C=C1/N=CC=C=C1O,81 ± 2

---

isomer,energy
O=C(F)/C=C\Cl,0
O=C/C(F)=C\Cl,21 ± 1
F[C@]12O[C@H]1[C@@H]2Cl,80 ± 1

---

isomer,energy
CONC1COC(=N)C(=S)C1,0
CONC(CO)CC(=S)C#N,3 ± 1
CONC(C=O)CC(=S)C=N,7 ± 1
CONC1COSC(=C=N)C1,23 ± 1
CON[C@H]1COS[C@@]2(C=N2)C1,42 ± 1

---

isomer,energy
C/C(CCO)=N\N,0
C/C(=C/CO)NN,13 ± 1
C/C(CCO)=[NH+]\[NH-],24 ± 1